Computed barriers and reaction energies (electronic energies, gas phase; relative to separate molecules; ±0.7 kcal/mol)

CO[c:2]1cc[cH:1]cc1.[CH2:3]=[PH:4] → CO[C@@:2]12C=C[C@@H:1](C=C1)[PH:4][CH2:3]2 ([4+2] cycloaddition): formed C1–P4, C2–C3; barrier 18.9 kcal/mol, reaction energy -4.5 kcal/mol

COc1c[cH:2]cc[cH:1]1.[CH2:3]=[PH:4] → COC1=C[C@@H:2]2C=C[C@H:1]1[CH2:3][PH:4]2 ([4+2] cycloaddition): formed C1–C3, C2–P4; barrier 20.7 kcal/mol, reaction energy -8.8 kcal/mol

C=[PH:3].COc1ccc[cH:1][cH:2]1 → C=[P:3][CH:2]1C(OC)=CC=C[CH2:1]1 (addition): broken P3–H4; formed C1–H4, C2–P3; barrier 43.3 kcal/mol, reaction energy 3.9 kcal/mol

C=[PH:3].CO[c:2]1cccc[cH:1]1 → C=[P:3][C@@H:1]1C=CC=C[C@H:2]1OC (addition): broken P3–H4; formed C1–P3, C2–H4; barrier 55.3 kcal/mol, reaction energy 10.7 kcal/mol

CC1=C[CH:1](C)[S:2]C=C1N=O → CC(/C=[CH:1]\C)=C(/C=[S:2])N=O (ring opening): broken C1–S2; barrier 31.7 kcal/mol, reaction energy 26.1 kcal/mol

CC1=C[CH:1]([CH3:2])[S:3]C=[C:4]1N=O → C/C(=C/[CH:1]=[CH2:2])[CH:4](C=[S:3])N=O (rearrangement): broken C1–S3, C2–H5; formed C4–H5; barrier 68.3 kcal/mol, reaction energy 30.4 kcal/mol

CC1=[CH:1][CH:2](C)S[CH:3]=C1N=O → CC1=C(N=O)[C@@H:3]2S[C@:2]2(C)[CH2:1]1 (rearrangement): broken C2–H4; formed C1–H4, C2–C3; barrier 70.0 kcal/mol, reaction energy 0.3 kcal/mol